Isomers, calculated energies in kcal/mol (gas phase, no zero-point energy; best shapes found; machine-learned potential, ±0.5 kcal/mol)

isomer,energy
C/C(Cl)=C/CC(=O)S,0
CC(=O)CCC(=S)Cl,1
CC1=CCC(S)(Cl)O1,7
C/C(O)=C/CC(=S)Cl,11

isomer,energy
C=C1NCC(OC)=C1Cl,0
CO/C(C)=C(\Cl)C1=NC1,31
COC1=C(Cl)C2(CN2)C1,33
C=C(OC)/C(Cl)=C1/CN1,37
C=C(OC)[C@]1(Cl)[C@@H]2CN21,44

isomer,energy
C=C(C)C(O)C(=O)CC,0
CCC1OCC(C)=C1O,5
C=C(C)/C(O)=C(\O)CC,12
C=C1CO[C@H](CC)[C@@H]1O,12

isomer,energy
C=C/C=C\CCC(C)=O,0
C=CC/C=C/CC(C)=O,4
C=C1CCC(C2CC2)O1,9
CC(=O)C/C=C/C1CC1,9
C=C(O)C/C=C/C1CC1,20
C[C@]1(O)C[C@H]1C=C1CC1,39

isomer,energy
CC(=N)NCCC=O,0
C/C(N)=N\CCC=O,4
C[C@]1(N)O[C@@H]2CCN21,36

isomer,energy
CC(=O)/C=C/C1CC1,0
O=C/C=C\CC1CC1,8
O=CC/C=C/C1CC1,9
C=C(C)/C=C/C1CO1,18
C=C/C=C\CC1CO1,22
C=CC/C=C/C1CO1,25
OC/C=C/C=C1CC1,26
CC/C=C/C=C1/CO1,27
CC/C=C/C=C1\CO1,28
C(=C\C1CO1)/C1CC1,30
OCC=C=CC1CC1,31
C1=C/CCOC/C=C/1,67